[4+2] cycloaddition, calculated reaction energy and barrier (gas phase, no zero-point energy; relative to separate molecules; ±0.8 kcal/mol)

(reaction energy, barrier; kcal/mol)
FC(=S)C1=CN1.O=C1PC=C1O → OC1=C2O[C@H]3N[C@@]3(C(F)=S)[C@@H]1P2: -7.4, 26.0
CN1NC=C1Cl.N=C1C(=N)C1Br → CN1N[C@H]2NC3=C(N[C@]21Cl)[C@@H]3Br: -36.1, 22.5
C=C1C=CC1F.OCN=C=S → OC/N=C1\CC2=C[C@H](S1)[C@H]2F: 14.7, 41.1
C1=CPOC1.O=C=NC(=O)S → O=C1N=C(S)O[C@H]2POC[C@@H]12: -9.9, 27.9
C1=CPOC1.O=C=NC(=O)S → O=C1N=C(S)O[C@H]2COP[C@@H]12: -12.9, 31.4
N#CC=O.O=C=C(Cl)C=S → O=Cc1nscc(Cl)c1=O: -35.9, 21.9
C=C1CC(=N)S1.C=NC(=O)O → N=C1CC2(CN=C(O)OC2)S1: -26.4, 27.8
N#CC=O.O=C=C(Cl)C=S → N#CC1OC(=O)C(Cl)=CS1: -42.6, 2.6
C=CC1=NC1C.C=COCBr → C[C@H]1C2=CC[C@H](OCBr)CN21: -25.1, 35.8
C=NC(C)(C)N.N#CC(=S)SN → CC(C)(N)N1CN=C=C(SN)S1: 21.9, 31.5